Lowest calculated barriers found (electronic energies, gas phase; reactants and products apart)

**C=C=N/C(C)=C\C**

| product | barrier (eV) | reaction energy (eV) |
|---|---|---|
| C=C/N=C(/C)C=C | 1.50 ± 0.02 | -0.18 ± 0.02 |
| C=C1N=C(C)C1C | 1.83 ± 0.02 | -0.11 ± 0.02 |
| C=C=CC.CC#N | 2.40 ± 0.02 | +0.39 ± 0.02 |
| C#C/N=C(/C)CC | 3.62 ± 0.02 | +0.41 ± 0.02 |

**CP1CCC=N1.S=C/C(Br)=C\Cl**

| product | barrier (eV) | reaction energy (eV) |
|---|---|---|
| CP1CC[C@H]2SC=C(Br)[C@H](Cl)N21 | 0.29 ± 0.04 | -1.93 ± 0.04 |
| CP1CC[C@H]2[C@@H](Cl)C(Br)=CSN21 | 0.61 ± 0.04 | -1.50 ± 0.04 |
| CP1CC[C@H]([C@H](Cl)C(Br)=C=S)N1 | 1.41 ± 0.04 | -0.90 ± 0.04 |
| CP1CC(S/C=C(/Br)CCl)C=N1 | 1.43 ± 0.09 | -1.18 ± 0.04 |
| CP1CC[C@H]([C@@H](Cl)C(Br)=C=S)N1 | 1.47 ± 0.04 | -0.96 ± 0.04 |
| CP1N=CC[C@H]1[C@@H](Cl)/C(Br)=C\S | 1.86 ± 0.04 | -1.17 ± 0.04 |

**CC(N)(C=O)C(=O)O**

| product | barrier (eV) | reaction energy (eV) |
|---|---|---|
| C/C(N)=C/O.O=C=O | 1.34 ± 0.03 | -0.08 ± 0.02 |
| CC(=N)C(O)C(=O)O | 1.75 ± 0.02 | +0.06 ± 0.02 |
| CC(N)=C(O)O.[C-]#[O+] | 2.08 ± 0.02 | +0.90 ± 0.02 |
| C=C(N)C(=O)O.C=O | 3.07 ± 0.03 | +1.08 ± 0.02 |
| CC(N)C=O.O=C=O | 3.39 ± 0.02 | -0.23 ± 0.02 |

**C=C(P)N(OCO)SC**

| product | barrier (eV) | reaction energy (eV) |
|---|---|---|
| CS/N=C(/C)P.O=CO | 0.89 ± 0.03 | -2.11 ± 0.03 |
| CS/N=C(\C)P.O=CO | 1.16 ± 0.03 | -2.17 ± 0.03 |
| C=C(P)N(O)SC.C=O | 2.30 ± 0.03 | +0.88 ± 0.03 |
| C=O.CS/[N+]([O-])=C(\C)P | 2.33 ± 0.03 | +0.55 ± 0.03 |